Easiest reactions found, calculated (gas phase, electronic energies; products apart, ions in contact; closed-shell steps only; from a machine-learned potential)

Reactions of BrCCC1CNC1
→ C1C[NH+]2CC1C2.[Br-]: barrier 227 ± 2 kJ/mol, reaction energy +1 ± 2 kJ/mol  (loss of bromide)
→ Br.C=CC1CNC1: barrier 245 ± 2 kJ/mol, reaction energy +95 ± 2 kJ/mol  (loss of hydrogen bromide)
→ C=CCCBr.C=N: barrier 260 ± 9 kJ/mol, reaction energy +56 ± 2 kJ/mol  (retro-[2+2] cycloaddition)
→ BrCC[C-]1C[NH2+]C1: barrier 319 ± 2 kJ/mol, reaction energy +263 ± 2 kJ/mol  (hydrogen shift)
→ CCC1(Br)CNC1: barrier 370 ± 9 kJ/mol, reaction energy -13 ± 2 kJ/mol

---

Reactions of C=C1O[C@@H](C)C/C(=C\S)[C@H]1C
→ C/C=C/C(=C\S)C(C)C(C)=O: barrier 251 ± 3 kJ/mol, reaction energy -13 ± 3 kJ/mol
→ C#C[C@H](C)/C(=C/S)C[C@H](C)O: barrier 352 ± 3 kJ/mol, reaction energy +119 ± 3 kJ/mol

---

Reactions of CN(O)C(F)(Cl)CN
→ CN(Cl)C(O)(F)CN: barrier 222 ± 2 kJ/mol, reaction energy -81 ± 2 kJ/mol
→ C=[N+]=C(F)CN.Cl.[OH-]: barrier 243 ± 2 kJ/mol, reaction energy +234 ± 2 kJ/mol
→ C=NC(F)(Cl)CN.O: barrier 262 ± 2 kJ/mol, reaction energy -96 ± 2 kJ/mol  (loss of water)
→ CF.NC/C(Cl)=N\O: barrier 386 ± 2 kJ/mol, reaction energy +65 ± 2 kJ/mol  (loss of fluoromethane)

---

Reactions of C[Si](Br)(C=O)C1=CCS1
→ C=CC(=S)[Si](C)(Br)C=O: barrier 117 ± 3 kJ/mol, reaction energy -4 ± 3 kJ/mol  (ring opening)
→ C[Si]1(C=O)SCC=C1Br: barrier 215 ± 3 kJ/mol, reaction energy -22 ± 3 kJ/mol
→ C/[Si](Br)=C1/C=CS1.C=O: barrier 305 ± 3 kJ/mol, reaction energy +213 ± 3 kJ/mol  (loss of formaldehyde)
→ C[Si@@]1(Br)C(=S)[C@H]2CO[C@H]21: barrier 389 ± 3 kJ/mol, reaction energy +73 ± 3 kJ/mol